Loss of ethylene: 6 computed examples (electronic energies, gas phase; products apart; closed-shell steps only; ±0.6 kcal/mol)

(barrier, reaction energy; kcal/mol)
B[C@]1(C)C[C@@H](CC)C(=O)O1 | BC1(C)CC=C(O)O1.C=C | 71 | 50
CCOC#C[C@H]1O[C@@H]1C | C=C.C[C@H]1O[C@@H]1C=C=O | 33 | -12
C=C(Cl)N(CC)SC | C=C.C=C(Cl)NSC | 79 | 20
BN(C)CC | BNC.C=C | 95 | 21
CCNC(=O)COC | C=C.COCC(N)=O | 89 | 22
CCOC(Cl)(OCO)[SiH2]C | C=C.C[SiH2]C(O)(Cl)OCO | 58 | 20